Calculated reactions, lowest barriers found (gas phase, no zero-point energy; reactants and products apart; closed-shell steps only; machine-learned potential)

reactant: CC(O)=C1SCCS1
product: CC(=O)C1SCCS1
barrier: 61 ± 1 kcal/mol
reaction energy: -5 ± 1 kcal/mol

reactant: CC(O)=C1SCCS1
product: CCSC(=S)C(C)=O
barrier: 74 ± 1 kcal/mol
reaction energy: 1 ± 1 kcal/mol

reactant: CC(O)=C1SCCS1
product: C=C(O)C(=S)SCC
barrier: 83 ± 1 kcal/mol
reaction energy: 7 ± 1 kcal/mol

reactant: CC(=O)NCPC(F)F
product: C/C(O)=N\CPC(F)F
barrier: 46 ± 1 kcal/mol
reaction energy: 13 ± 1 kcal/mol

reactant: CC(=O)NCPC(F)F
product: CC(=O)NC/P=C\F.F
barrier: 60 ± 1 kcal/mol
reaction energy: 19 ± 1 kcal/mol

reactant: CC(=O)NCPC(F)F
product: CC(=O)NC[PH](F)=CF
barrier: 60 ± 1 kcal/mol
reaction energy: 10 ± 1 kcal/mol

reactant: CC(=O)NCPC(F)F
product: CC(=N)OPCC(F)F
barrier: 66 ± 1 kcal/mol
reaction energy: -6 ± 1 kcal/mol

reactant: CC(=O)NCPC(F)F
product: C=C(O)NCPC(F)F
barrier: 68 ± 1 kcal/mol
reaction energy: 26 ± 1 kcal/mol

reactant: CC(=O)NCPC(F)F
product: C.O=C=NCPC(F)F
barrier: 87 ± 1 kcal/mol
reaction energy: 17 ± 1 kcal/mol

reactant: O=C/C=N\C1CCSS1
product: O/C=C\N=C1\CCSS1
barrier: 32 ± 1 kcal/mol
reaction energy: -13 ± 1 kcal/mol

reactant: O=C/C=N\C1CCSS1
product: O=C=C/N=C/CCSS
barrier: 48 ± 1 kcal/mol
reaction energy: 10 ± 1 kcal/mol

reactant: O=C/C=N\C1CCSS1
product: O=CC/N=C\CC=S=S
barrier: 49 ± 1 kcal/mol
reaction energy: 17 ± 1 kcal/mol

reactant: O=C/C=N\C1CCSS1
product: C1=N[C-]2CCS[S+]2OC1
barrier: 49 ± 1 kcal/mol
reaction energy: 30 ± 1 kcal/mol

reactant: O=C/C=N\C1CCSS1
product: C1C/C(=N/C2CO2)SS1
barrier: 51 ± 1 kcal/mol
reaction energy: 7 ± 1 kcal/mol

reactant: C1=C2CCCC2=NCC1
product: C=CC1=C(N=C)CCC1
barrier: 42 ± 1 kcal/mol
reaction energy: 20 ± 1 kcal/mol

reactant: C1=C2CCCC2=NCC1
product: C1=NC2=C(CC1)CCC2
barrier: 46 ± 1 kcal/mol
reaction energy: 1 ± 1 kcal/mol

reactant: C1=C2CCCC2=NCC1
product: C1=CC2=C(CCC2)NC1
barrier: 50 ± 1 kcal/mol
reaction energy: 4 ± 1 kcal/mol

reactant: C1=C2CCCC2=NCC1
product: C1CC2=C(C1)N1CC1C2
barrier: 67 ± 1 kcal/mol
reaction energy: 26 ± 1 kcal/mol

reactant: C1=C2CCCC2=NCC1
product: C1=[NH+][C-]2CCCC2=CC1
barrier: 68 ± 1 kcal/mol
reaction energy: 27 ± 1 kcal/mol

reactant: C1=C2CCCC2=NCC1
product: C1=N[C@]23CCC[C@H]2[C@@H]3C1
barrier: 70 ± 1 kcal/mol
reaction energy: 10 ± 1 kcal/mol

reactant: C=C=C(Br)C(=C)C(=C)N
product: C=C=C(Br)C1=C(N)CC1
barrier: 40 ± 1 kcal/mol
reaction energy: 1 ± 1 kcal/mol

reactant: C=C=C(Br)C(=C)C(=C)N
product: C=C=C(Br)C(=C)C(C)=N
barrier: 64 ± 1 kcal/mol
reaction energy: -3 ± 1 kcal/mol

reactant: C#CCPC
product: C=C=C.C=P
barrier: 45 ± 1 kcal/mol
reaction energy: 30 ± 1 kcal/mol

reactant: C=CSCS/C(S)=C\C
product: CC1CCSCSC1=S
barrier: 37 ± 1 kcal/mol
reaction energy: -25 ± 1 kcal/mol

reactant: C=CSCS/C(S)=C\C
product: C=CSC[SH+]/C([S-])=C\C
barrier: 38 ± 1 kcal/mol
reaction energy: 34 ± 1 kcal/mol

reactant: C=CSCS/C(S)=C\C
product: C/C=C1/SCCSCS1
barrier: 61 ± 1 kcal/mol
reaction energy: -20 ± 1 kcal/mol

reactant: COCCPC(F)(F)F
product: C=CPC(F)(F)F.CO
barrier: 64 ± 1 kcal/mol
reaction energy: 19 ± 1 kcal/mol

reactant: COCCPC(F)(F)F
product: COCCP=C(F)F.F
barrier: 65 ± 1 kcal/mol
reaction energy: 26 ± 1 kcal/mol

reactant: COCCPC(F)(F)F
product: COCCC(F)(F)PF
barrier: 70 ± 1 kcal/mol
reaction energy: -13 ± 1 kcal/mol

reactant: COCCPC(F)(F)F
product: C=COC.FC(F)(F)P
barrier: 73 ± 1 kcal/mol
reaction energy: 24 ± 1 kcal/mol

reactant: C=CC(C)C(C)C
product: C/C=C\C.C=CC
barrier: 63 ± 1 kcal/mol
reaction energy: 23 ± 1 kcal/mol

reactant: C=CC(C)C(C)C
product: C=C.CC=C(C)C
barrier: 78 ± 2 kcal/mol
reaction energy: 23 ± 1 kcal/mol

reactant: C=CC=C=NC.CC1NO1
product: C/C=C\C(=N/C)C1(C)NO1
barrier: 53 ± 1 kcal/mol
reaction energy: -33 ± 1 kcal/mol

reactant: C=CC=C=NC.CC1NO1
product: C/C=C\C(CC1NO1)=N/C
barrier: 58 ± 1 kcal/mol
reaction energy: -30 ± 1 kcal/mol

reactant: C=C(Br)C(=O)S.CO/C=C/OO
product: C=C(Br)[C@](O)(S)O[C@@H](C=O)OC
barrier: 15 ± 2 kcal/mol
reaction energy: -76 ± 1 kcal/mol

reactant: C=C(Br)C(=O)S.CO/C=C/OO
product: CO[C@H]1OC(S)=C(Br)C[C@@H]1OO
barrier: 16 ± 1 kcal/mol
reaction energy: -30 ± 1 kcal/mol

reactant: C=C(Br)C(=O)S.CO/C=C/OO
product: CO[C@H]1CC(Br)=C(S)O[C@@H]1OO
barrier: 20 ± 1 kcal/mol
reaction energy: -27 ± 1 kcal/mol

reactant: COCPCC1CO1
product: COCP1CC1CO
barrier: 52 ± 1 kcal/mol
reaction energy: -14 ± 1 kcal/mol

reactant: COCPCC1CO1
product: C=PCC1CO1.CO
barrier: 53 ± 1 kcal/mol
reaction energy: 14 ± 1 kcal/mol

reactant: COCPCC1CO1
product: COCPCCC=O
barrier: 59 ± 2 kcal/mol
reaction energy: -22 ± 1 kcal/mol

reactant: COCPCC1CO1
product: C=CCOPCOC
barrier: 61 ± 1 kcal/mol
reaction energy: -14 ± 1 kcal/mol

reactant: COCPCC1CO1
product: COCP/C=C\CO
barrier: 62 ± 1 kcal/mol
reaction energy: -8 ± 1 kcal/mol

reactant: COCPCC1CO1
product: COCPCC(C)=O
barrier: 64 ± 2 kcal/mol
reaction energy: -29 ± 1 kcal/mol